Computed barriers for different R in [R]COC(C)=N (loss of methane) (gas phase, no zero-point energy; products apart; closed-shell steps only; lowest routes found)

R = chloro: CC(=N)OCCl → C.N#COCCl

barrier, reaction energy (kcal/mol)
- hydroxymethyl  108.7 ± 0.5  28.6 ± 0.5
- phenyl  106.9 ± 0.8  24.9 ± 0.8
- allyl  107.4 ± 0.6  25.4 ± 0.6
- 2-thienyl  107.1 ± 0.7  25.2 ± 0.7
- fluoromethyl  107.1 ± 0.5  27.4 ± 0.5
- 2-furyl  106.5 ± 0.7  25.6 ± 0.7
- cyclopropyl  106.3 ± 0.6  24.4 ± 0.6
- chloromethyl  107.1 ± 0.5  27.2 ± 0.5
- fluoro  109.8 ± 0.4  28.0 ± 0.4
- propynyl  107.3 ± 0.6  26.1 ± 0.6
- oxiranyl  108.2 ± 0.6  26.3 ± 0.6
- carbamoyl  107.2 ± 0.6  28.1 ± 0.6
- methoxy  107.5 ± 0.5  24.4 ± 0.5
- H  107.1 ± 0.4  26.3 ± 0.4
- trifluoromethoxy  108.8 ± 0.7  28.3 ± 0.7
- isopropyl  106.7 ± 0.6  25.1 ± 0.6
- 4-cyanophenyl  107.5 ± 0.9  26.5 ± 0.9
- chloro  109.8 ± 0.4  28.8 ± 0.4
- phenoxy  108.1 ± 0.8  25.8 ± 0.8
- 4-chlorophenyl  107.5 ± 0.8  25.8 ± 0.8
- trifluoromethyl  108.7 ± 0.6  30.7 ± 0.6
- 4-aminophenyl  106.7 ± 0.8  23.9 ± 0.8
- cyclobutyl  107.1 ± 0.6  24.8 ± 0.6
- tert-butyl  106.8 ± 0.6  25.1 ± 0.6
- cyanomethyl  108.5 ± 0.6  28.8 ± 0.6
- acetoxy  108.3 ± 0.6  26.4 ± 0.6